Loss of acetone: 4 computed examples (electronic energies, gas phase; products apart; closed-shell steps only; machine-learned potential, ±2 kJ/mol)

(barrier, reaction energy; kJ/mol)
- C=C(C)OC(C)(CC)COC → C/C=C(/C)COC.CC(C)=O: 174, 3
- C/C(F)=C/C(C)(C)O → C=C(C)F.CC(C)=O: 344, 40
- C=C(C)OC(C)(N)CO → CC(=N)CO.CC(C)=O: 130, -5
- C=C(C)OC(C)(CC)COC → C=C(CC)COC.CC(C)=O: 175, 6